Isomers, calculated energies in kJ/mol (electronic energies, gas phase; best shapes found; ±2 kJ/mol)

isomer,energy
CP(C)C(O)(O)CC(=O)O,0
CP1CC(O)(O)CC1(O)O,42
CP(C)C(O)(O)C=C(O)O,94

isomer,energy
CC#Cn1cccc1,0
CC#CC1C=CC=N1,31
CC1=C2N=CC=CC12,112
C=C=C1C2CC=CN12,162
C=C=C/C=N/C#CC,172
C=C=[C-][N+]1=CC=CC1,209

isomer,energy
C=CC(=N)NC,0
CNC1=NCC1,44
C/N=C1/CCN1,44
CNC1=CCN1,104
C[N-]C1=CC[NH2+]1,228

isomer,energy
CC(=O)n1cccc1,0
CC(=O)C1C=CC=N1,89
CC1(O)C2=CC=CN21,256